Isomers by computed energy, kJ/mol (gas phase, no zero-point energy; best shapes found)

[OH+]=C/C=C/C1CO1  0
C=[O+]/C=C\C=C/O  19 ± 1
O=C/C=C/C1C[OH+]1  55 ± 1
O/C=C/C=C1/C[OH+]1  104 ± 1
[OH2+]/C=C\[C@H]1[C@@H]2O[C@H]12  286 ± 1

Cc1ccc(CP)cc1  0
CC1=CCC2(C=C1)CP2  118 ± 3
CC1=CC2PCC2=CC1  124 ± 3
C[C@@H]1C=C[C@@]2(C=C1)CP2  126 ± 3